Lowest calculated barriers found (electronic energies, gas phase; from a machine-learned potential, ±0.8 kcal/mol)

# C[C@@H]1[C@H](C)N[C@@]2(S)CCO[C@@H]12

| product | reaction energy (kcal/mol) | barrier (kcal/mol) | kind |
|---|---|---|---|
| C[C@@H]1[C@H](C)[NH2+][C@@]2([S-])CCO[C@@H]12 | 17 | 31 | [1,3] hydrogen shift |